Easiest reactions found, calculated (gas phase, electronic energies; reactants and products apart)

NC[C@@H]1O[C@H]1C(=O)Cl
  Cl.NCC1OC1=C=O   ΔE = 49.8 ± 0.6 kcal/mol; barrier 52.9 ± 0.6 kcal/mol  (loss of hydrogen chloride)
  NCCC(=O)C(=O)Cl   ΔE = -20.2 ± 0.6 kcal/mol; barrier 64.1 ± 2.1 kcal/mol
  NCC(C=O)C(=O)Cl   ΔE = -18.6 ± 0.6 kcal/mol; barrier 64.8 ± 2.1 kcal/mol
  N/C=C\C(O)C(=O)Cl   ΔE = -16.6 ± 0.6 kcal/mol; barrier 65.6 ± 0.6 kcal/mol
  NCC1O/C1=C(/O)Cl   ΔE = 29.7 ± 0.6 kcal/mol; barrier 79.6 ± 0.6 kcal/mol  ([1,3] hydrogen shift)

C=C(CF)[C-]1C2O[S+]12.OC#COCS
  O/[C-]=C(\C/C(CF)=C1\C2O[S+]12)OCS   ΔE = 0.4 ± 2.2 kcal/mol; barrier 12.9 ± 1.0 kcal/mol  (addition)
  CC(CF)(C(=C=O)OCS)[C-]1C2O[S+]12   ΔE = -54.5 ± 1.0 kcal/mol; barrier 15.4 ± 1.0 kcal/mol  (addition)
  C/C(CF)=C1/SOC1C(=C=O)OCS   ΔE = -59.4 ± 1.0 kcal/mol; barrier 29.3 ± 1.0 kcal/mol
  C=C(CF)[C@@H]1SO[C@H]1SCOC#CO   ΔE = -18.5 ± 1.0 kcal/mol; barrier 44.0 ± 1.0 kcal/mol

O=C1N[C@@H](CF)[C@H]1S
  OC1=[NH+][C@@H](CF)[C@H]1[S-]   ΔE = 30.6 ± 0.6 kcal/mol; barrier 36.2 ± 0.6 kcal/mol  ([1,4] hydrogen shift)
  N[C@@H](CF)[C@H]1SC1=O   ΔE = 10.6 ± 0.6 kcal/mol; barrier 41.5 ± 0.6 kcal/mol
  [O-]C(=C/S)/[NH+]=C/CF   ΔE = 36.4 ± 0.6 kcal/mol; barrier 53.3 ± 0.6 kcal/mol  (ring opening)
  FC/C=C\S.N=C=O   ΔE = 9.6 ± 0.6 kcal/mol; barrier 55.7 ± 0.6 kcal/mol  (retro-[2+2] cycloaddition)
  N=CCF.O=C=CS   ΔE = 36.2 ± 0.6 kcal/mol; barrier 61.7 ± 0.7 kcal/mol  (retro-[2+2] cycloaddition)
  OC1=N[C@@H](CF)[C@H]1S   ΔE = 15.0 ± 0.6 kcal/mol; barrier 64.0 ± 0.6 kcal/mol  ([1,3] hydrogen shift)
  C=C1NC(=O)C1S.F   ΔE = 10.2 ± 0.6 kcal/mol; barrier 70.3 ± 0.6 kcal/mol  (loss of hydrogen fluoride)
  O=C(C=S)NCCF   ΔE = -3.3 ± 0.6 kcal/mol; barrier 73.8 ± 0.6 kcal/mol
  O=C(CS)/N=C/CF   ΔE = 6.8 ± 0.6 kcal/mol; barrier 119.1 ± 0.6 kcal/mol

C#CC[C@@H]1NC(=O)[C@H]1CCl
  C#CC/C=C/CCl.N=C=O   ΔE = 12.7 ± 0.7 kcal/mol; barrier 53.0 ± 0.7 kcal/mol  (retro-[2+2] cycloaddition)
  C=C=C.O=C1N=CC1CCl   ΔE = 38.4 ± 0.7 kcal/mol; barrier 60.4 ± 0.7 kcal/mol
  C#CC[C@@H]1N=C(O)[C@H]1CCl   ΔE = 15.9 ± 0.7 kcal/mol; barrier 64.4 ± 0.7 kcal/mol  ([1,3] hydrogen shift)
  C#CCC1NC(=O)C1=C.Cl   ΔE = 21.3 ± 0.7 kcal/mol; barrier 65.0 ± 0.7 kcal/mol  (loss of hydrogen chloride)
  C#CCC=N.O=C=CCCl   ΔE = 38.8 ± 0.7 kcal/mol; barrier 69.2 ± 0.7 kcal/mol  (retro-[2+2] cycloaddition)
  C#CC[C@H]1[C@H](CCl)N1C=O   ΔE = 23.1 ± 0.7 kcal/mol; barrier 96.0 ± 2.1 kcal/mol

C=C(C)[C@@H]1C(=O)N[C@H]1C
  C=C(C)/C=C/C.N=C=O   ΔE = 7.6 ± 0.6 kcal/mol; barrier 50.9 ± 0.6 kcal/mol  (retro-[2+2] cycloaddition)
  C=C(C)C=C=O.CC=N   ΔE = 33.0 ± 0.6 kcal/mol; barrier 57.3 ± 0.6 kcal/mol  (retro-[2+2] cycloaddition)
  C=C(C)[C@@H]1C(O)=N[C@H]1C   ΔE = 15.4 ± 0.6 kcal/mol; barrier 62.8 ± 0.6 kcal/mol  ([1,3] hydrogen shift)
  C=CNC(=O)C=C(C)C   ΔE = -4.2 ± 0.6 kcal/mol; barrier 65.6 ± 0.6 kcal/mol
  CC1=CC(C)NC(=O)C1   ΔE = -22.1 ± 0.6 kcal/mol; barrier 66.2 ± 2.1 kcal/mol  ([1,3] shift of a group)
  C/C=N\C(=O)C=C(C)C   ΔE = 2.6 ± 0.6 kcal/mol; barrier 68.7 ± 0.6 kcal/mol
  C=C(C)C(=C=O)C(C)N   ΔE = 13.7 ± 0.6 kcal/mol; barrier 78.1 ± 0.6 kcal/mol

C#CC1CNC1=O
  C#CC=C.N=C=O   ΔE = 6.7 ± 0.5 kcal/mol; barrier 52.3 ± 0.5 kcal/mol  (retro-[2+2] cycloaddition)
  C#CC=C=O.C=N   ΔE = 36.4 ± 0.5 kcal/mol; barrier 61.2 ± 2.1 kcal/mol  (retro-[2+2] cycloaddition)
  C#CC1CN=C1O   ΔE = 15.8 ± 0.5 kcal/mol; barrier 64.4 ± 0.5 kcal/mol  ([1,3] hydrogen shift)
  C#CC(=C=O)CN   ΔE = 13.0 ± 0.5 kcal/mol; barrier 77.0 ± 0.5 kcal/mol
  C=C=CCN=C=O   ΔE = -9.7 ± 0.5 kcal/mol; barrier 83.6 ± 0.6 kcal/mol
  C#CC1CN1C=O   ΔE = 21.1 ± 0.5 kcal/mol; barrier 95.3 ± 0.5 kcal/mol

C=C(C)N(N)SC
  C=S.CC(C)=NN   ΔE = 6.2 ± 0.5 kcal/mol; barrier 32.2 ± 0.5 kcal/mol
  CC/C(C)=[N+](/N)[S-]   ΔE = -8.2 ± 0.5 kcal/mol; barrier 54.5 ± 0.5 kcal/mol  ([1,4] shift of a group)

C=CCC(C)=C=NC=C
  C=CC/C(C)=C1/CC=N1   ΔE = -3.5 ± 0.6 kcal/mol; barrier 37.2 ± 0.6 kcal/mol  (ring closure (ring of 4))
  C=CCC(=C)C1=NC1C   ΔE = 4.5 ± 0.6 kcal/mol; barrier 58.7 ± 0.6 kcal/mol
  C=CCC(=C)/C=N\C=C   ΔE = -4.3 ± 0.6 kcal/mol; barrier 73.4 ± 0.6 kcal/mol  ([1,3] hydrogen shift)

C=C=C(Cl)N=O
  C#C/C(Cl)=N\O   ΔE = -33.2 ± 0.6 kcal/mol; barrier 0.5 ± 0.4 kcal/mol  ([1,5] hydrogen shift)
  C=C(Cl)C#[N+][O-]   ΔE = -41.4 ± 0.5 kcal/mol; barrier 24.9 ± 0.4 kcal/mol  ([1,2] shift of a group)
  C#C/C(Cl)=[NH+]/[O-]   ΔE = -23.8 ± 0.5 kcal/mol; barrier 34.8 ± 0.5 kcal/mol  ([1,4] hydrogen shift)

CC(Cl)=C(N)N.N=NC1C=CC1
  C=C(Cl)C(N)(N)[C@H]1C[C@H](N=N)C1   ΔE = -22.3 ± 0.8 kcal/mol; barrier 42.0 ± 0.8 kcal/mol  (addition)

C=C(C)[C@@H]1N2CO[C@H]2[C@]1(N)S
  C=N[C@@H](C(=C)C)[C@@](N)(S)C=O   ΔE = -25.4 ± 0.8 kcal/mol; barrier 32.5 ± 0.8 kcal/mol
  CC(C)=CN1COC1C(=N)S   ΔE = -11.6 ± 0.8 kcal/mol; barrier 55.8 ± 0.8 kcal/mol

C=CCC(C)(O)C(=C)C
  C=C(C)C(C)=O.C=CC   ΔE = 8.6 ± 0.4 kcal/mol; barrier 43.8 ± 0.4 kcal/mol  (loss of propene)
  C=C1CCCCC1(C)O   ΔE = -20.2 ± 0.4 kcal/mol; barrier 49.1 ± 0.4 kcal/mol
  C=C1C[C@@H](C)C[C@]1(C)O   ΔE = -16.7 ± 0.4 kcal/mol; barrier 50.6 ± 0.4 kcal/mol
  C=C1C[C@@H](C)C[C@@]1(C)O   ΔE = -15.5 ± 0.4 kcal/mol; barrier 51.0 ± 0.4 kcal/mol
  C=C(C)C(=C)O.C=CC   ΔE = 19.6 ± 0.4 kcal/mol; barrier 61.0 ± 0.4 kcal/mol  (loss of propene)
  C=C(C)[C@@]1(C)C[C@H](C)O1   ΔE = 3.9 ± 0.4 kcal/mol; barrier 69.5 ± 0.4 kcal/mol
  C=C/C=C(\C)C(=C)C.O   ΔE = 7.6 ± 0.4 kcal/mol; barrier 69.6 ± 0.4 kcal/mol  (loss of water)
  C=C(C)C1(C)CCCO1   ΔE = -8.2 ± 0.4 kcal/mol; barrier 76.7 ± 0.4 kcal/mol
  CC1=C[C@@H](C)C[C@@]1(C)O   ΔE = -20.5 ± 0.4 kcal/mol; barrier 94.6 ± 0.4 kcal/mol